Loss of methylamine, calculated barrier and reaction energy (gas phase, no zero-point energy; products apart; closed-shell steps only; machine-learned potential, ±0.6 kcal/mol)

barrier, reaction energy in kcal/mol
CCNC(C)(CN)CO → CC/N=C(/C)CO.CN: 104.6, 24.4
CNC(C)(C)C#CNS → C=C(C)C#CNS.CN: 69.9, 17.8
CCNC(C)(CN)CO → CC/N=C(\C)CO.CN: 105.6, 17.7
CNC(C)(C)N[C@]1(Cl)C[C@@H]1C → CC(C)=N[C@]1(Cl)C[C@@H]1C.CN: 45.6, 17.4
CC[C@](C)(O)O[C@@H](O)NC → CCC(C)(O)OC=O.CN: 41.7, 1.6
CNC1(CF)COCN1 → CN.FCC1=NCOC1: 48.6, 13.4